Computed barriers and reaction energies (gas phase, no zero-point energy; relative to separate molecules; products apart, ions in contact; closed-shell steps only)

reactant: C/[CH:1]=C(\C=O)[CH2:2][C:3]1=[N:4][CH2:5]1
product: C[CH:1](C(C=O)=[CH2:2])[CH2:5][C:3]#[N:4]
bonds: broken C2–C3, N4–C5; formed C1–C5
reaction energy: -1.84 ± 0.03 eV
barrier: 1.44 ± 0.03 eV

reactant: C(/C(=C\[CH3:1])CC1=NC1)=[O:2]
product: C(/C(=C\[OH:2])CC1=NC1)=[CH2:1]
bonds: broken C1–H3; formed O2–H3
reaction energy: 0.37 ± 0.03 eV
barrier: 1.48 ± 0.03 eV

reactant: C/C=C(\[CH:1]=[O:2])[CH2:3]C1=[N:4]C1
product: C/C=C1\[CH:1]([OH:2])[N:4]2CC2=[CH:3]1
bonds: broken C3–H5; formed C1–N4, O2–H5
reaction energy: 0.83 ± 0.03 eV
barrier: 2.44 ± 0.03 eV

reactant: C/C=C(\C=O)[CH2:1][C:2]1=N[CH2:3]1
product: C/C=C(C=O)/[CH:1]=[CH:2]\N=[CH2:3]
bonds: broken C1–H4, C2–C3; formed C2–H4
reaction energy: -0.68 ± 0.03 eV
barrier: 2.62 ± 0.03 eV

reactant: C/[CH:1]=[C:2](\C=O)C[C:3]1=N[CH2:4]1
product: C[CH2:1][C@@:2]1(C=O)C[C@:3]12N=[CH:4]2
bonds: broken C4–H5; formed C1–H5, C2–C3
reaction energy: 0.80 ± 0.03 eV
barrier: 2.79 ± 0.03 eV

* * *

reactant: NC[S:2][C:3](=O)F.OC[CH:1](O)CO
product: NC[S-:2].O=[CH:3]F.OC[C:1](=[OH+])CO
bonds: broken C1–H4, S2–C3; formed H4–C3
reaction energy: 3.23 ± 0.09 eV
barrier: 3.51 ± 0.09 eV

reactant: NC[S:2][C:3](=O)F.OCC(O)[CH2:1]O
product: NC[SH:2].O=[C:3](F)[C@@H:1](O)[C@@H](O)CO
bonds: broken C1–H4, S2–C3; formed C1–C3, H4–S2
reaction energy: 0.14 ± 0.04 eV
barrier: 3.54 ± 0.04 eV

reactant: NCS[C:2](F)=[O:3].OC[CH:1](O)CO
product: NCS[C:2](F)([C:1](O)(CO)CO)[OH:3]
bonds: broken C1–H4; formed C1–C2, H4–O3
reaction energy: -0.05 ± 0.04 eV
barrier: 4.02 ± 0.04 eV

reactant: NC[S:2][C:3](F)=[O:4].OCC(O)C[OH:1]
product: F[C:3][OH:4].NC[S:2][O:1]CC(O)CO
bonds: broken O1–H5, S2–C3; formed O1–S2, H5–O4
reaction energy: 2.92 ± 0.04 eV
barrier: 4.20 ± 0.04 eV

reactant: N[CH2:3]SC(=O)F.OCC(O)[CH2:2][OH:1]
product: N[C@H:3](SC(=O)F)[CH2:2][C@H](O)CO.[OH2:1]
bonds: broken O1–C2, C3–H4; formed O1–H4, C2–C3
reaction energy: -0.54 ± 0.04 eV
barrier: 4.43 ± 0.04 eV

* * *

reactant: CC[C:1]#C[O:2][CH2:3][CH2:4]S
product: CC[CH:1]=C=[O:2].S[CH:4]=[CH2:3]
bonds: broken O2–C3, C4–H5; formed C1–H5
reaction energy: -0.58 ± 0.02 eV
barrier: 1.51 ± 0.02 eV

reactant: CC[C:1]#COCC[SH:2]
product: CC[CH:1]1[C]OCC[S:2]1
bonds: broken S2–H3; formed C1–S2, C1–H3
reaction energy: 0.35 ± 0.02 eV
barrier: 1.86 ± 0.03 eV

reactant: CC[C:1]#[C:2]OCC[SH:3]
product: CC/[CH:1]=[C:2]1/OCC[S:3]1
bonds: broken S3–H4; formed C1–H4, C2–S3
reaction energy: -1.81 ± 0.02 eV
barrier: 2.26 ± 0.09 eV

reactant: CCC#CO[CH2:1][CH2:2][SH:3]
product: CCC#CO[CH3:1].[CH2:2]=[S:3]
bonds: broken C1–C2, S3–H4; formed C1–H4
reaction energy: 1.28 ± 0.02 eV
barrier: 3.74 ± 0.02 eV

* * *

reactant: CN/[C:3](O)=C\[OH:4].CSc1co[cH:1][n:2]1
product: CN[C@@:3](O)(C=[O:4])[C@H:1]1OC=C(SC)[NH:2]1
bonds: broken O4–H5; formed C1–C3, N2–H5
reaction energy: -0.36 ± 0.04 eV
barrier: 1.05 ± 0.04 eV

reactant: CSc1cocn1.C[NH:1]/C(O)=[CH:2]\O
product: C/[N:1]=C(\O)[CH2:2]O.CSc1cocn1
bonds: broken N1–H3; formed C2–H3
reaction energy: -0.61 ± 0.04 eV
barrier: 1.84 ± 0.04 eV

* * *

reactant: C[C@@H:1]([SiH3:2])[C@@:3]1([Br:4])OCCO[C@H]1N
product: C/[CH:1]=[C:3]1\OCCOC1N.[SiH3:2][Br:4]
bonds: broken C1–Si2, C3–Br4; formed Si2–Br4
reaction energy: -0.14 ± 0.03 eV
barrier: 1.39 ± 0.03 eV

reactant: N[C@@H]1OCCO[C@@:3]1([C@H:2]([SiH3])[CH3:1])[Br:4]
product: N[C@@H]1OCCO[C@@:3]1([CH3:1])[C@@H:2]([SiH3])[Br:4]
bonds: broken C1–C2, C3–Br4; formed C1–C3, C2–Br4
reaction energy: -0.09 ± 0.03 eV
barrier: 2.58 ± 0.03 eV

reactant: C[C@@H]([SiH3])[C@@]1(Br)OCC[O:1][C@H:2]1[NH2:3]
product: C[C@@H]([SiH3])[C@@](Br)(OCC[OH:1])[CH:2]=[NH:3]
bonds: broken O1–C2, N3–H4; formed O1–H4
reaction energy: 0.40 ± 0.03 eV
barrier: 2.70 ± 0.03 eV

reactant: C[C@@H]([SiH3])[C@:1]1([Br:2])[C@H](N)OC[CH2:4][O:3]1
product: C[C@@H]([SiH3])[C:1]([C@H](N)OC[CH2:4][Br:2])=[O:3]
bonds: broken C1–Br2, O3–C4; formed Br2–C4
reaction energy: -0.11 ± 0.03 eV
barrier: 2.79 ± 0.03 eV

reactant: C[C@@H]([SiH3])[C@@]1(Br)O[CH2:1][CH2:2][O:3][C@H]1N
product: C[C@@H]([SiH3])[C@@](Br)(O[CH:1]=[CH2:2])[C@H](N)[OH:3]
bonds: broken C1–H4, C2–O3; formed O3–H4
reaction energy: 0.42 ± 0.03 eV
barrier: 3.74 ± 0.03 eV

* * *

reactant: C[N:4]1C(=[CH2:1])C(F)O[NH:2][CH2:3]1
product: C/[N:4]=C(/C(F)O[N:2]=[CH2:3])[CH3:1]
bonds: broken N2–H5, C3–N4; formed C1–H5
reaction energy: 0.22 ± 0.03 eV
barrier: 2.50 ± 0.03 eV

reactant: C=C1C(F)O[NH:1][CH2:2][N:3]1C
product: C=C(C(F)O[N:1]=[CH2:2])[NH:3]C
bonds: broken N1–H4, C2–N3; formed N3–H4
reaction energy: 0.20 ± 0.03 eV
barrier: 2.84 ± 0.03 eV

reactant: CN1C[NH:4][O:3][CH:2](F)C1=[CH2:1]
product: CN(C[N:4]=[O:3])/C([CH3:1])=[CH:2]/F
bonds: broken C2–O3, N4–H5; formed C1–H5
reaction energy: 1.10 ± 0.03 eV
barrier: 2.89 ± 0.03 eV

* * *

reactant: C=C(O)O[CH:1]([NH2:2])[Br:3]
product: C=C(O)O[CH:1]=[NH:2].[BrH:3]
bonds: broken C1–Br3, N2–H4; formed Br3–H4
reaction energy: 0.63 ± 0.02 eV
barrier: 0.96 ± 0.02 eV

reactant: OC(=[CH2:1])[O:2][CH:3](Br)[NH2:4]
product: Br[CH:3]=[NH:4].OC([CH3:1])=[O:2]
bonds: broken O2–C3, N4–H5; formed C1–H5
reaction energy: -0.58 ± 0.02 eV
barrier: 1.30 ± 0.02 eV

reactant: O[C:2](O[CH:3]([NH2:4])[Br:5])=[CH2:1]
product: O[C:2](O[CH:3]=[NH:4])([CH3:1])[Br:5]
bonds: broken C3–Br5, N4–H6; formed C1–H6, C2–Br5
reaction energy: -0.63 ± 0.02 eV
barrier: 1.74 ± 0.02 eV

reactant: C=[C:1]([OH:2])[O:3]C(N)Br
product: C=[C:1]=[O:2].NC(Br)[OH:3]
bonds: broken C1–O3, O2–H4; formed O3–H4
reaction energy: 0.41 ± 0.02 eV
barrier: 2.07 ± 0.02 eV

reactant: NC(Br)OC(=[CH2:1])[OH:2]
product: NC(Br)OC([CH3:1])=[O:2]
bonds: broken O2–H3; formed C1–H3
reaction energy: -1.13 ± 0.02 eV
barrier: 2.32 ± 0.02 eV

* * *

reactant: N[C:1]1(C(Br)=[O:2])P[SiH2:3]1
product: N[C:1]1=C(Br)[O:2][SiH2:3]P1
bonds: broken C1–Si3; formed O2–Si3
reaction energy: -1.09 ± 0.02 eV
barrier: 1.01 ± 0.02 eV

reactant: N[C:1]1([C:2](=O)[Br:3])P[SiH2:4]1
product: N[C:1](P[SiH2:4][Br:3])=[C:2]=O
bonds: broken C1–Si4, C2–Br3; formed Br3–Si4
reaction energy: -0.80 ± 0.02 eV
barrier: 1.09 ± 0.02 eV

reactant: N[C:1]1([C:2](=O)[Br:3])[SiH2][PH:4]1
product: N[C:1]([SiH2][PH:4][Br:3])=[C:2]=O
bonds: broken C1–P4, C2–Br3; formed Br3–P4
reaction energy: -0.36 ± 0.02 eV
barrier: 1.49 ± 0.09 eV

reactant: N[C:1]1([C:2](=O)[Br:3])[SiH2][PH:4]1
product: [BrH:3].[NH2+]=[C:1]1[SiH2][P:4]=[C:2]1[O-]
bonds: broken C1–P4, C2–Br3, P4–H5; formed C2–P4, Br3–H5
reaction energy: 0.61 ± 0.02 eV
barrier: 1.61 ± 0.02 eV